[1,2] shift of a group, calculated barrier (gas phase, electronic energies; closed-shell steps only; machine-learned potential)

(barrier; kJ/mol)
CC1=N[C@@](N)(N=S)[C@H]1Cl | CC1=N[N+]([S-])=C(N)C1Cl | 60 ± 9
CCC1POOCN1C | CCC1N(C)CO[PH]1=O | 61 ± 9
CC[C@@H]1CC[C@](S)(Cl)C1=S | CCC1CCC([SH+]Cl)=C1[S-] | 157 ± 9
CC1(N)CONSC1=S | CC1(N)COS(#[NH+])=C1[S-] | 173 ± 9
CN(S)P(O)CN | CN=P(O)(S)CN | 227 ± 9
C[C@H]1[C@@H]2CC[C@H]1C2=N | C[C@@H]1[C@@H]2[C]N[C@H]1CC2 | 229 ± 9
C#CCC1C=C([N+](=O)[O-])C1 | C#CCC1C=C(ON=O)C1 | 245 ± 3
O=[N+]([O-])C1=CCC1 | O=NOC1=CCC1 | 246 ± 2
C/C=C(/C)C1=CNO1 | C/C=C(/C)C1[C]ON1 | 273 ± 2
CCP(N)CO | C=P(N)(O)CC | 291 ± 2